Loss of propene, calculated barrier and reaction energy (gas phase, no zero-point energy; products apart, ions in contact; closed-shell steps only; from a machine-learned potential, ±2 kJ/mol)

(barrier, reaction energy; kJ/mol)
C=CCC(=N)N>>C=CC.N=C=N  264  +92
C=CCC(O)(CC)CC>>C=CC.CCC(=O)CC  188  +38
C/C=C/C(O)=N\CCC>>C/C=C/C(=N)O.C=CC  306  +71
C=C(NC)OCCC>>C=C(O)NC.C=CC  300  +64
C=CCC(CCC)NC>>C=CC.CCC/C=N/C  205  +58
[BH3-][N+](=C)CC(C)C>>C=CC.[BH3-][N+](=C)C  223  +110
CC(C)CC(=N)N>>C=C(N)N.C=CC  272  +141
CCCC(Cl)=C=S>>C=CC.SC#CCl  262  +184
C=CCC(=N)N>>C=CC.N#CN  216  +78
C=C(NC)OCCC>>C=CC.CNC(C)=O  183  -37
C[C+](C)CN>>C=CC.C=[NH2+]  115  -4
C/C=C/C(O)=N\CCC>>C=CC.CCCN=C=O  324  +31